Addition: 6 computed examples (electronic energies, gas phase; relative to the pair in contact; closed-shell steps only; machine-learned potential)

barrier, reaction energy in kcal/mol
- C=C=CCCO.C=[NH2+] → C=C=CCC(O)C[NH3+]: 57.0 ± 0.6, -32.5 ± 0.6
- C=C=CCO.[NH4+] → C=C([NH3+])CCO: 28.7 ± 0.4, -37.6 ± 0.4
- C=C=CBr.CC#[O+] → CC(=[OH+])CC#CBr: 13.7 ± 0.5, -11.0 ± 0.5
- C=C=CCF.C=C[O-] → C=COC/[C-]=C/CF: 18.4 ± 0.6, 15.0 ± 0.6
- C=C=CC(C)C.C[S-] → CSC/[C-]=C\C(C)C: 23.2 ± 0.6, 13.5 ± 0.6
- C=C=Cc1ccc(C(F)(F)F)cc1.[Cl-] → C=C(Cl)[CH-]c1ccc(C(F)(F)F)cc1: 14.1 ± 1.0, 7.0 ± 1.0